[R]CC(=O)C=CO ([1,3] hydrogen shift): calculated barriers for 9 substituents R (electronic energies, gas phase; closed-shell steps only; lowest routes found; machine-learned potential)

R = methylthio: CSCC(=O)/C=C\O → CS/C=C(O)\C=C/O

| R | barrier (eV) | reaction energy (eV) |
|---|---|---|
| methylthio | 2.96 ± 0.03 | 0.68 ± 0.02 |
| bromo | 2.82 ± 0.02 | 0.73 ± 0.02 |
| H | 2.97 ± 0.01 | 0.74 ± 0.01 |
| cyano | 2.63 ± 0.02 | 0.46 ± 0.02 |
| acetoxy | 3.07 ± 0.02 | 0.77 ± 0.02 |
| methoxy | 2.96 ± 0.01 | 0.75 ± 0.01 |
| oxiranyl | 2.86 ± 0.02 | 0.69 ± 0.02 |
| fluoro | 3.02 ± 0.02 | 0.83 ± 0.02 |
| 4-pyridyl | 3.11 ± 0.04 | 0.69 ± 0.04 |